Calculated barriers (gas phase, no zero-point energy; relative to separate molecules; closed-shell steps only)

From C=C(C)CSC(=O)CP(C)C
  C=C(C)COC(=S)CP(C)C   barrier 46.5 ± 0.8 kcal/mol
  C=C1CSC(O)(CP(C)C)C1   barrier 52.5 ± 0.8 kcal/mol
  C=C(C)CSC(C)=O.C=PC   barrier 93.1 ± 0.8 kcal/mol


From C=COC.Clc1ccc[nH]1
  CO[C@H](C)[C@H]1C=CN=C1Cl   barrier 38.1 ± 0.7 kcal/mol
  COCCC1C=NC(Cl)=C1   barrier 53.2 ± 0.7 kcal/mol
  C=C(OC)C1(Cl)C=CCN1   barrier 63.5 ± 0.7 kcal/mol
  COCCn1cccc1Cl   barrier 73.6 ± 0.8 kcal/mol


From CCCSN(C)S
  CCC[SH+]N(C)[S-]   barrier 40.1 ± 0.5 kcal/mol
  CCC=S.CNS   barrier 57.9 ± 0.5 kcal/mol


From C=CC1(CP)CCCN1
  C[C@H]1N2CCC[C@]12CP   barrier 75.1 ± 2.1 kcal/mol
  C[C@H]1N2CCC[C@@]12CP   barrier 78.4 ± 2.1 kcal/mol
  C=C.PCC1=NCCC1   barrier 87.0 ± 0.7 kcal/mol
  C=C/C(CP)=N/CCC   barrier 106.8 ± 0.6 kcal/mol